Easiest reactions found, calculated (gas phase, no zero-point energy; products apart; closed-shell steps only; machine-learned potential)

Reactions of CCSC(=O)SC
* C=C.CSC(O)=S, energy change 33 ± 1 kcal/mol; activation energy 56 ± 1 kcal/mol  (loss of ethylene)
* CCOC(=S)SC, energy change 15 ± 1 kcal/mol; activation energy 61 ± 1 kcal/mol  ([1,3] shift of a group)
* CCSC(=S)OC, energy change 17 ± 1 kcal/mol; activation energy 64 ± 1 kcal/mol  ([1,3] shift of a group)
* CCSSC(C)=O, energy change -1 ± 1 kcal/mol; activation energy 71 ± 1 kcal/mol
* C=C.CSC(=O)S, energy change 28 ± 1 kcal/mol; activation energy 74 ± 1 kcal/mol  (loss of ethylene)
* C=S.CCSC=O, energy change 37 ± 1 kcal/mol; activation energy 113 ± 1 kcal/mol
Reactions of C=C(/C=C1\C=CC=[S+]1)C(C)=O
* C=C1[C@H]2O[C@]1(C)[C@@H]1C=C[S+]=C21, energy change 52 ± 1 kcal/mol; activation energy 60 ± 1 kcal/mol
Reactions of O=C(O)C(=O)CCCl
* O=C1OC1(O)CCCl, energy change 28 ± 1 kcal/mol; activation energy 35 ± 1 kcal/mol
* C=CC(=O)C(=O)O.Cl, energy change 16 ± 1 kcal/mol; activation energy 61 ± 1 kcal/mol  (loss of hydrogen chloride)
* O=C=O.O=CCCCl, energy change -6 ± 1 kcal/mol; activation energy 78 ± 1 kcal/mol  (loss of carbon dioxide)
* O=C=CCCl.O=CO, energy change 27 ± 1 kcal/mol; activation energy 88 ± 1 kcal/mol  (loss of formic acid)
Reactions of O=C(O)C(=O)CBr
* O=C1OC1(O)CBr, energy change 28 ± 1 kcal/mol; activation energy 41 ± 1 kcal/mol
* O=C(O)CBr.[C-]#[O+], energy change 0 ± 1 kcal/mol; activation energy 56 ± 1 kcal/mol  (loss of carbon monoxide)
* C=C(OBr)C(=O)O, energy change 42 ± 1 kcal/mol; activation energy 62 ± 2 kcal/mol  ([1,3] shift of a group)
Reactions of C=CCC(=O)C(=O)O
* C=CCC1(O)OC1=O, energy change 28 ± 1 kcal/mol; activation energy 36 ± 1 kcal/mol
* C=CC.O=C=O.[C-]#[O+], energy change -7 ± 1 kcal/mol; activation energy 52 ± 1 kcal/mol
* O=C1CCCOC1=O, energy change -3 ± 1 kcal/mol; activation energy 64 ± 1 kcal/mol
Reactions of O=C(O)C(=O)CCF
* O=C1OC1(O)CCF, energy change 28 ± 1 kcal/mol; activation energy 35 ± 1 kcal/mol
* C=C.O=C(O)C(=O)F, energy change 18 ± 1 kcal/mol; activation energy 62 ± 1 kcal/mol  (loss of ethylene)
* C=CC(=O)C(=O)O.F, energy change 10 ± 1 kcal/mol; activation energy 63 ± 1 kcal/mol  (loss of hydrogen fluoride)
* CCF.O=C=O.[C-]#[O+], energy change -8 ± 1 kcal/mol; activation energy 68 ± 1 kcal/mol
* O=C(O)/C(O)=C\CF, energy change 6 ± 1 kcal/mol; activation energy 73 ± 1 kcal/mol  ([1,3] hydrogen shift)
* O=C(O)/C(O)=C/CF, energy change 2 ± 1 kcal/mol; activation energy 75 ± 1 kcal/mol  ([1,3] hydrogen shift)
* O=C=CCF.O=CO, energy change 26 ± 1 kcal/mol; activation energy 88 ± 1 kcal/mol  (loss of formic acid)
* O.O=C1CC(F)C1=O, energy change 40 ± 1 kcal/mol; activation energy 93 ± 1 kcal/mol  (loss of water)